Isomers by computed energy, kJ/mol (electronic energies, gas phase; best shapes found; from a machine-learned potential, ±2 kJ/mol)

| isomer | energy |
|---|---|
| CN(C)C(=O)SC#CF | 0 |
| C/N=C(/OC)SC#CF | 86 |
| CN(C)C(=S)OC#CF | 104 |

| isomer | energy |
|---|---|
| C=C(C)SN=C=C(C)C | 0 |
| CC(C)=C1CC2CS2=N1 | 28 |
| CC(C)=C=NSC1CC1 | 35 |

| isomer | energy |
|---|---|
| CC#CCP(C)(C)=O | 0 |
| C=C=CCP(C)(C)=O | 18 |
| C=P1(C)CC=C(C)O1 | 62 |
| CC1=CC=P(C)(C)O1 | 86 |
| CC#CC=P(C)(C)O | 129 |
| C=P(C)(O)CC#CC | 160 |
| CC([O-])=C=C[PH+](C)C | 254 |
| C=C=C1CP1(C)(C)O | 256 |

| isomer | energy |
|---|---|
| C=C(C)C(F)C(C)=O | 0 |
| C=C1OC(C)(C)C1F | 67 |
| C=C1CC(C)(CF)O1 | 71 |
| C=C(C)O/C(C)=C/F | 86 |

| isomer | energy |
|---|---|
| CP(C)(=O)CCC(=O)O | 0 |
| CP1(C)(O)CCC(=O)O1 | 59 |
| CP1(C)(O)CC=C(O)O1 | 140 |
| CP(C)(O)=CCC(=O)O | 144 |
| C=P(C)(O)CCC(=O)O | 162 |
| C=P1(C)CCC(O)(O)O1 | 196 |

| isomer | energy |
|---|---|
| CC(=O)COC(=O)Cl | 0 |
| CC(C=O)OC(=O)Cl | 18 |
| C=C(CO)OC(=O)Cl | 71 |
| CC1(OC(=O)Cl)CO1 | 88 |

| isomer | energy |
|---|---|
| O=C[C@@H](O)[C@H](O)CC(=O)O | 0 |
| O=C(O)C[C@H]1O[C@H](O)[C@H]1O | 56 |
| O=C[C@@H](O)[C@H]1CC(O)(O)O1 | 109 |

| isomer | energy |
|---|---|
| NC1=NOCC1 | 0 |
| N=C1CCON1 | 39 |
| OCCC1N=N1 | 70 |
| C1CC2NN2O1 | 179 |

| isomer | energy |
|---|---|
| O=C[C@@H](O)[C@H](O)F | 0 |
| O/C=C(/O)C(O)F | 44 |
| O[C@@H]1[C@@H](O)O[C@@H]1F | 54 |
| O[C@H](F)[C@@H]1O[C@@H]1O | 64 |

| isomer | energy |
|---|---|
| C[SiH2]C(SC(C)=O)C(C)=O | 0 |
| C[SiH2]C1=C(C)OC(C)(O)S1 | 26 |
| C[SiH2]/C(S)=C(\C)OC(C)=O | 33 |
| C[SiH2]C(=S)C(C)OC(C)=O | 38 |
| C[SiH2]C(/[S+]=C(\C)O)=C(\C)[O-] | 165 |